Loss of acetaldehyde: 6 computed examples (gas phase, electronic energies; products apart; closed-shell steps only; ±0.6 kcal/mol)

reaction energy, barrier in kcal/mol
CC(O)SCN(CO)CO → CC=O.OCN(CO)CS: +17.6, 54.9
C=C=C(OC(C)=O)C(C)N → C#CC(=O)C(C)N.CC=O: +26.0, 78.4
CC(Cl)OC(F)(F)F → CC=O.FC(F)(F)Cl: +21.1, 93.7
CCON(C)C(C)=N → C/N=C(\C)N.CC=O: -26.0, 41.2
CCOC(=O)CCN → CC=O.NCC[C]O: +81.7, 107.7
CC1=C[C@H](O[C@H](C)O)[C@@]1(C)F → CC1=C[C@H](O)[C@@]1(C)F.CC=O: +13.6, 46.6